Substituent effects on [R]COCOC with hydroxide (hydrogen transfer between molecules), calculated (electronic energies, gas phase; relative to the pair in contact; products in contact; lowest routes found)

R = acetoxy: COCOCOC(C)=O.[OH-] → COCO[CH-]OC(C)=O.O

| R | barrier (kcal/mol) | reaction energy (kcal/mol) |
|---|---|---|
| cyano | 2.0 ± 0.6 | -4.5 ± 0.6 |
| 2-furyl | 6.6 ± 0.4 | 2.6 ± 0.5 |
| 4-pyridyl | 10.7 ± 0.8 | -4.1 ± 0.8 |
| trimethylsilyl | 15.9 ± 0.7 | 9.9 ± 0.7 |
| acetoxy | 6.4 ± 0.4 | 4.4 ± 0.4 |